Loss of isocyanic acid, calculated (gas phase, electronic energies; products apart; closed-shell steps only; from a machine-learned potential)

reaction energy in kJ/mol
CCC(C)NOC=N → CCC(C)N.N=C=O: -169 ± 2
CC1=CN1OC=N → CC1C=N1.N=C=O: -232 ± 2
CC1=CN1OC=N → CC1=NC1.N=C=O: -253 ± 2
C=C(CP)NSN=C=O → C=C(CP)N=S.N=C=O: 106 ± 9